Loss of methane, calculated barrier and reaction energy (electronic energies, gas phase; products apart; closed-shell steps only; from a machine-learned potential)

barrier, reaction energy in kcal/mol
CO[C@H]1S[C@H](C)/C(=C/O)[C@@H]1C → C.CO[C@@H]1C=C(C=O)[C@@H](C)S1: 66 ± 1, 9 ± 1
CSc1cccnc1C(C)C → C.CC(C)=C1N=CC=CC1=S: 74 ± 1, 33 ± 1
C/N=C(/CF)C(C)O → C.C=N/C(=C/O)CF: 76 ± 1, 19 ± 1
CC(=O)Nc1cccnc1 → C.O=C=Nc1cccnc1: 84 ± 1, 15 ± 1
CCP(C)NC → C.CC/P=N/C: 86 ± 1, 24 ± 1
C=C(C)c1ncccc1O → C.C=C=C1N=CC=CC1=O: 87 ± 1, 51 ± 1
CC(C)(C)c1cccnc1CCl → C.CC(C)=c1cccn/c1=C\Cl: 87 ± 1, 39 ± 1
CCc1ncccc1CN → C.C=c1nccc/c1=C\N: 88 ± 2, 37 ± 1
CC1(O)CN=C(F)C1 → C.O=C1CN=C(F)C1: 89 ± 1, 10 ± 1
CC1(OCO)CC[SiH2]N1 → C.OCOC1=N[SiH2]CC1: 93 ± 1, 6 ± 1